Calculated relative energies of isomers, eV (electronic energies, gas phase; best shapes found; from a machine-learned potential, ±0.03 eV)

| isomer | energy |
|---|---|
| CCNC1=NCCCS1 | 0.00 |
| C/C=N/C(=S)NCCC | 0.09 |
| CC/N=C1/NCCCS1 | 0.14 |
| CCN=C=NCCCS | 0.90 |
| C=N/C(=N/CC)SCC | 1.00 |